Loss of hydrogen, calculated barrier and reaction energy (gas phase, electronic energies; products apart; closed-shell steps only; ±2 kJ/mol)

barrier, reaction energy in kJ/mol
C=C([SiH3])C(=C)C(C)(C)O | C=C1[SiH2]OC(C)(C)C1=C.[H][H] | 174 | -39
C[SiH2]CNCO | C[SiH2]CNC=O.[H][H] | 324 | +28
NNC(O)CF | NNC(=O)CF.[H][H] | 327 | +33
NC1COCCN1 | NC1=NCCOC1.[H][H] | 417 | +86
CC(S)OCCl | CC(=S)OCCl.[H][H] | 346 | +97
CC(C)(F)C(O)Cl | CC(C)(F)C(=O)Cl.[H][H] | 379 | +91
B/C(CC(C)C)=N\C | C/N=C1\BCC(C)C1.[H][H] | 101 | +43
CC(C)([SiH3])C(N)N | CC(C)([SiH3])C(=N)N.[H][H] | 340 | +79
CCC1=C(S)CCC1C | C/C=C1\C(=S)CCC1C.[H][H] | 231 | +134
C=C(C)[C@H](Cl)[C@@](C)(O)BC | CB1C=C(C)[C@H](Cl)[C@@]1(C)O.[H][H] | 113 | +8